Loss of water, calculated (gas phase, electronic energies; closed-shell steps only)

barrier in kcal/mol
- OC(S)C(=S)CCS → O.S=CC(=S)CCS: 39.0 ± 0.6
- NC1=C=CNC(N)(O)C1 → N=C1CC(N)=C=CN1.O: 42.1 ± 0.6
- O=C(O)C(CCO)CC1CC1 → O.O=C1OCCC1CC1CC1: 48.6 ± 0.5
- N/C=C/CC(S)OO → N/C=C/CC(=O)S.O: 50.5 ± 2.1
- NCC(CB(O)O)C(=O)O → NCC1CB(O)OC1=O.O: 52.4 ± 0.7
- O=C(O)C(Cl)CS → O.O=C1SCC1Cl: 54.6 ± 0.5
- C=CC(=C=O)C(O)NSCC → C=CC(=C=O)/C=N\SCC.O: 55.0 ± 0.8
- NCC1OCCN1O → NCC1N=CCO1.O: 56.3 ± 0.6
- NCC1OCCN1O → NCC1=NCCO1.O: 70.5 ± 0.6
- O=C(O)C(CF)C(=O)O → O.O=C=C(CF)C(=O)O: 70.7 ± 0.7
- O=C(O)C(COC(F)(F)F)C(=O)O → O.O=C=C(COC(F)(F)F)C(=O)O: 71.8 ± 0.9
- C=C(C)C(CO)CCP → C=C(C)C(=C)CCP.O: 72.2 ± 0.6
- O=NNCCO → C=CNN=O.O: 72.6 ± 0.4
- CCCC(O)C(=O)O → CC/C=C/C(=O)O.O: 75.3 ± 0.3
- COC/C(N)=N\CCO → C=C/N=C(/N)COC.O: 75.9 ± 0.6
- CC(=O)CCC(O)C(=O)O → CC(=O)C/C=C/C(=O)O.O: 76.8 ± 0.4
- O=C(O)C(Br)CCCl → O.O=C=C(Br)CCCl: 79.6 ± 0.6
- CP(C)CC(S)C(=O)O → CP1CC(=O)C(S)C1.O: 80.3 ± 0.6
- O=C(O)CCB(O)O → O.O=C=CCB(O)O: 81.2 ± 0.6
- C[Si](C)(C)CC(C(=O)O)C1CC1 → C[Si](C)(C)CC(=C=O)C1CC1.O: 81.5 ± 0.8
- CC(CC(=O)O)C(=O)O → CC(=C=O)CC(=O)O.O: 81.9 ± 0.4
- COCCC(OC(F)(F)F)C(=O)O → COCCC(=C=O)OC(F)(F)F.O: 83.4 ± 0.9
- C#CCC(C(=O)O)C(C)C → C#CCC(=C=O)C(C)C.O: 83.8 ± 0.4
- C=CCC(CCCl)C(=O)O → C=CCC(=C=O)CCCl.O: 84.7 ± 0.7
- CCCC(O)C(=O)O → CCCC(O)=C=O.O: 87.8 ± 0.3